Loss of ethanol: 8 computed examples (electronic energies, gas phase; products apart; closed-shell steps only)

barrier, reaction energy in kJ/mol
C=N[C@@H](C)[C@@](S)(OCC)[SiH2]S>>C=NC(C)C(=S)[SiH2]S.CCO  169 ± 3  62 ± 3
CCOC(C)(S)OC(=O)F>>CC(=S)OC(=O)F.CCO  179 ± 3  79 ± 3
CCOC(O)C#CF>>CCO.O=CC#CF  194 ± 2  56 ± 2
CCOC1(S)CC(=N)N1>>CCO.N=C1CC(S)=N1  256 ± 3  84 ± 3
CCOC(C)(C)C(C)C>>C=C(C)C(C)C.CCO  276 ± 2  71 ± 2
CSC(S)CCO>>CCO.CSC=S  336 ± 2  56 ± 2
CCO[C@@]1(F)C[C@H]1C>>CC1C=C1F.CCO  369 ± 2  220 ± 2
CC[C@@H](C)[Si@@H](CC)CCO>>C/C=[SiH]/C(C)CC.CCO  399 ± 3  207 ± 3